Computed reactions and their energies (gas phase, electronic energies; products apart; closed-shell steps only; ±0.6 kcal/mol)

Start: C=NC(CCC)C1COC1

| product | reaction energy (kcal/mol) | kind |
|---|---|---|
| C1=COC1.CCC/C=N\C | 29.4 |  |
| C=CC(CCC)N=C.C=O | 9.8 | retro-[2+2] cycloaddition |
| C=NC(CCC)[C-]1C[OH+]C1 | 84.2 | hydrogen shift |
| C1CCC(C2COC2)NC1 | -16.1 |  |

Start: C=C1/C(=C/C)N1OC

| product | reaction energy (kcal/mol) | kind |
|---|---|---|
| C=C1N=C1CC.C=O | -28.1 | loss of formaldehyde |
| C/C=C1N=C\1C.C=O | -28.9 | loss of formaldehyde |

Start: CN/C(=C\N=C\Cl)OC

| product | reaction energy (kcal/mol) | kind |
|---|---|---|
| C/N=C(/C=N\CCl)OC | 5.6 | [1,5] hydrogen shift |
| CN=C=C/N=C/Cl.CO | 34.2 | loss of methanol |
| COC(=N)/C=N\C(C)Cl | -10.4 | [1,5] shift of a group |